Partners for CC(=O)C(F)F: lowest computed barriers found (gas phase, electronic energies; relative to separate molecules; machine-learned potential, ±0.7 kcal/mol)

formic acid: CC(O)(OC=O)C(F)F, barrier 9.3 kcal/mol, ΔE -11.5 kcal/mol
vinyl alcohol: CC(O)(CC=O)C(F)F, barrier 14.0 kcal/mol, ΔE -26.1 kcal/mol
nitrone: C=[N+]([O-])CC(C)(O)C(F)F, barrier 20.7 kcal/mol, ΔE -16.3 kcal/mol
1,3-butadiene: C=C=CCC(C)(O)C(F)F, barrier 40.9 kcal/mol, ΔE -3.5 kcal/mol